Calculated relative energies of isomers, kcal/mol (gas phase, no zero-point energy; best shapes found; machine-learned potential, ±0.6 kcal/mol)

CCC1=NCC(=O)O1 < CCc1ncc(O)o1 < CCc1[nH+]cc([O-])o1 < CCC(=O)/N=C\C=O < CC=C=NCC(=O)O
0, 15, 21, 27, 29

---

CC(N)CC1=NCCC1=O < C=C/N=C(\C=O)CC(C)N < CC(N)CC(=C=O)N1CC1 < CC1CC(N2CC2)=C([O-])[NH2+]1
0, 30, 52, 53